Calculated relative energies of isomers, kcal/mol (electronic energies, gas phase; best shapes found)

C=C1C=NN=C1C  0.0
CN1N=CC2=C1C2  56.4 ± 0.5
C=N/N=C\C1=CC1  58.6 ± 0.5
C/N=C1/CC12C=N2  64.4 ± 0.5
CN1[NH+]=[C-]C2=C1C2  104.4 ± 0.5

---

CC/N=C/CC(=O)F  0.0
CCN1C(=O)CC1F  0.3 ± 0.6
C/C=N/C(F)CC=O  13.0 ± 0.6
C/C=N\C(F)CC=O  18.1 ± 0.6
CCNC(F)C=C=O  18.5 ± 0.6
CCN1C(O)=CC1F  36.0 ± 0.6

---

CCC(C)(Cl)C#CC(C)C  0.0
CCC(C#CC(C)C)CCl  1.1 ± 0.7
CCC1(C)C(Cl)=C1C(C)C  19.1 ± 0.7

---

C=NSC(=O)CC  0.0
C=NS/C(O)=C/C  14.0 ± 0.5
CCC(=O)CN=S  21.7 ± 2.1